Calculated reactions (electronic energies, gas phase; relative to separate molecules; machine-learned potential)

# CCN(O)S.NP1C=NC1=O
  CCN(O)SC1(O)N=CP1N   barrier 172 ± 3 kJ/mol  (addition)
  CCN(O)SC1N=C(O)P1N   barrier 179 ± 3 kJ/mol  (addition)
# CC=C1CSC1
  C=C1CSC1C   barrier 171 ± 9 kJ/mol  ([1,3] shift of a group)
  C=CC(=C)CS   barrier 221 ± 9 kJ/mol
  C=C=CC.C=S   barrier 246 ± 2 kJ/mol  (retro-[2+2] cycloaddition)
  CCC12[CH-][S+]1C2   barrier 424 ± 2 kJ/mol
# CC/C=C(\C)SC1NS1
  CC/C=C(\C)S/C=[NH+]/[S-]   barrier 83 ± 3 kJ/mol  (ring opening)
  CCC(SC=N)C(C)=S   barrier 146 ± 3 kJ/mol
  CCC(NC=S)C(C)=S   barrier 163 ± 3 kJ/mol
  CC/C=C(\C)SNC=S   barrier 185 ± 9 kJ/mol
  C1=NS1.CC/C=C(\C)S   barrier 270 ± 3 kJ/mol
  C=C=CCC.SC1NS1   barrier 340 ± 3 kJ/mol
# CB/C(=N\N)OC(C)N
  CC=N.C[BH-]1[O+]=C1NN   barrier 136 ± 3 kJ/mol
  C=CO/C(BC)=N/N.N   barrier 327 ± 3 kJ/mol  (loss of ammonia)
# CCC(N)COCO
  C=O.CCC(N)CO   barrier 201 ± 2 kJ/mol  (loss of formaldehyde)
  C=C(N)CC.OCO   barrier 304 ± 2 kJ/mol
  C/C=C/COCO.N   barrier 319 ± 2 kJ/mol  (loss of ammonia)
  CCC(C)N.O=CO   barrier 364 ± 2 kJ/mol  (loss of formic acid)
  C[C@@H]1COC[C@H]1N.O   barrier 434 ± 3 kJ/mol  (loss of water)
  CC.N=CCOCO   barrier 446 ± 2 kJ/mol  (loss of ethane)
  CCC=N.COCO   barrier 457 ± 2 kJ/mol
# CC(C(=N)Cl)C(=O)O
  CC(C#N)C(=O)O.Cl   barrier 180 ± 2 kJ/mol  (loss of hydrogen chloride)
  CC(=C=N)C(=O)O.Cl   barrier 193 ± 2 kJ/mol  (loss of hydrogen chloride)
  C/C=C(\N)Cl.O=C=O   barrier 194 ± 2 kJ/mol  (loss of carbon dioxide)
  CC1C(=O)N=C1Cl.O   barrier 312 ± 2 kJ/mol  (loss of water)
  CCC(=N)Cl.O=C=O   barrier 317 ± 2 kJ/mol  (loss of carbon dioxide)
  CC(/C=N\Cl)C(=O)O   barrier 374 ± 3 kJ/mol
# CC/C(=C(/C)O)C(C)F
  C=C/C(CC)=C(\C)O.F   barrier 214 ± 3 kJ/mol  (loss of hydrogen fluoride)
  C/C=C(/CC)C(C)=O.F   barrier 229 ± 3 kJ/mol  (loss of hydrogen fluoride)
  CC[C@@H](C(C)=O)[C@@H](C)F   barrier 251 ± 3 kJ/mol  ([1,3] hydrogen shift)
  CC[C@@H](C(C)=O)[C@H](C)F   barrier 256 ± 3 kJ/mol  ([1,3] hydrogen shift)
  C.C=C(C(C)=O)C(C)F   barrier 272 ± 3 kJ/mol  (loss of methane)
  C=C=C(CC)C(C)F.O   barrier 357 ± 3 kJ/mol  (loss of water)
  C.CCC(=C=O)C(C)F   barrier 386 ± 3 kJ/mol  (loss of methane)
# COC(C)(C)/C(N)=C(\O)S
  COC(C)(C)/C([NH3+])=C(\O)[S-]   barrier 59 ± 3 kJ/mol  ([1,4] hydrogen shift)
  COC(C)(C)/C(N)=C(\[OH2+])[S-]   barrier 159 ± 3 kJ/mol  ([1,3] hydrogen shift)
  COC(C)(C)C(N)=C=O.S   barrier 245 ± 3 kJ/mol  (loss of hydrogen sulfide)